Loss of propene: 5 computed examples (electronic energies, gas phase; products apart; closed-shell steps only; machine-learned potential, ±0.6 kcal/mol)

reaction energy in kcal/mol
CC(P)CBr → C=CC.PBr: +11.6
BC(=C)[SiH](C)C(C)C → B/C(C)=[SiH]/C.C=CC: +38.4
BC(=C)[SiH](C)C(C)C → B/C(C)=[SiH]\C.C=CC: +38.4
C=CC(OC(=C)Cl)C(C)C → C=C(Cl)O/C=C/C.C=CC: +25.1
CC(C)C1C=NO1 → C1=CON1.C=CC: +41.8